Calculated reaction energies (gas phase, electronic energies; reactants and products apart; closed-shell steps only; machine-learned potential)

Start: C#CC1(C)CN1.CN(N)C(O)=S

| product | reaction energy (kcal/mol) |
|---|---|
| CN(N)C(=O)S/C=C/C1(C)CN1 | -37.5 ± 0.8 |
| C=C(SC(=O)N(C)N)C1(C)CN1 | -36.6 ± 0.9 |

Start: CC(=N)C1CS1.COC/C=C\N

| product | reaction energy (kcal/mol) |
|---|---|
| COC[C@@H](C=N)[C@@](C)(N)[C@@H]1CS1 | -16.4 ± 0.8 |

Start: C=C(C)C(=O)OCF

| product | reaction energy (kcal/mol) |
|---|---|
| CC(C)=C=O.O=CF | 19.8 ± 0.6 |
| C=C1CC1(O)OCF | 49.0 ± 0.6 |
| CC1(CCF)OC1=O | 18.4 ± 0.6 |
| C=C(C)[C]O.O=CF | 71.8 ± 0.6 |
| CC1(C)C(=O)OC1F | -5.0 ± 0.6 |

Start: O=C=CC(O)Cl

| product | reaction energy (kcal/mol) |
|---|---|
| Cl.O=C=CC=O | 2.9 ± 0.4 |
| O=C(Cl)/C=C/O | -15.1 ± 0.5 |
| O=C(Cl)/C=C\O | -20.9 ± 0.4 |
| O=C(O)/C=C/Cl | -22.6 ± 0.4 |
| C#CO.O=CCl | 42.5 ± 0.4 |
| C=C=O.O=CCl | 8.9 ± 0.4 |
| O=C/C=C(/O)Cl | -3.8 ± 0.4 |

Start: C=C(CO)C(S)(CS)CCC

| product | reaction energy (kcal/mol) |
|---|---|
| CCC[C@@]1(S)CS[C@@]1(C)CO | -7.2 ± 0.8 |
| CCC[C@@]1(S)CSC[C@H]1CO | -18.4 ± 0.8 |
| C=C(CO)/C(=C/S)CCC.S | 13.8 ± 0.8 |
| C=C(CO)C(=S)CS.CCC | 15.2 ± 0.8 |
| C=C(CO)C(=S)CCC.CS | 15.1 ± 0.8 |
| C=C(CO)C(S)CCC.C=S | 27.0 ± 0.8 |
| C[C@@H]1C[C@@H](CO)[C@@](S)(CS)C1 | -17.0 ± 0.8 |

Start: C#CSC=C(C)C

| product | reaction energy (kcal/mol) |
|---|---|
| C=[C-]/[S+]=C\C(=C)C | 30.4 ± 0.5 |
| C#C.C=C(C)C=S | 19.9 ± 0.5 |
| CC1(C)[C@@H]2S[C][C@@H]21 | 41.2 ± 0.5 |
| C#CS/C(C)=C/C | 0.4 ± 0.5 |

Start: C/C=C(/C)CC/C=C(/O)Cl

| product | reaction energy (kcal/mol) |
|---|---|
| C=C[C@@](O)(Cl)[C@H](C)C(=C)C | 0.5 ± 0.7 |
| C/C=C(/C)CCC=C=O.Cl | 10.4 ± 0.7 |
| C=C[C@@]1(C)CCC[C@]1(O)Cl | -17.8 ± 0.7 |
| C/C=C(/C)CCCC(=O)Cl | -19.2 ± 0.7 |
| C/C=C(/C)CCC#CCl.O | 34.6 ± 0.7 |

Start: C[BH2-]N(C#[O+])CCC(=O)O

| product | reaction energy (kcal/mol) |
|---|---|
| CBN=C=O.CCC(=O)O | -30.4 ± 0.7 |